Easiest reactions found, calculated (electronic energies, gas phase; products apart; machine-learned potential)

Reactant: CSCC(C(=O)[O-])c1ccc(C(F)(F)F)cc1
Product: CSC/C(=C(\[O-])O)c1ccc(C(F)(F)F)cc1
Barrier: 48.1 ± 1.2 kcal/mol
Reaction energy: 9.6 ± 1.2 kcal/mol

Reactant: CSCC(C(=O)[O-])c1ccc(C(F)(F)F)cc1
Product: CSC/C=C(/[O-])Oc1ccc(C(F)(F)F)cc1
Barrier: 64.5 ± 1.2 kcal/mol
Reaction energy: 28.6 ± 1.2 kcal/mol

* * *

Reactant: CC(=O)NC(C)C(=O)[O-]
Product: C/C([O-])=N/C(C)C(=O)O
Barrier: 10.7 ± 0.6 kcal/mol
Reaction energy: 9.1 ± 0.6 kcal/mol

Reactant: CC(=O)NC(C)C(=O)[O-]
Product: C=C([O-])NC(C)C(=O)O
Barrier: 34.9 ± 0.6 kcal/mol
Reaction energy: 32.3 ± 0.6 kcal/mol

Reactant: CC(=O)NC(C)C(=O)[O-]
Product: CC(=O)N/C(C)=C(\[O-])O
Barrier: 60.1 ± 0.7 kcal/mol
Reaction energy: 29.1 ± 0.6 kcal/mol

Reactant: CC(=O)NC(C)C(=O)[O-]
Product: CC(=O)C(C)NC(=O)[O-]
Barrier: 72.3 ± 0.7 kcal/mol
Reaction energy: 12.0 ± 0.6 kcal/mol

* * *

Reactant: C=CC1=C=NC=C=C1F
Product: C#C/C(F)=C(\C#N)C=C
Barrier: 3.5 ± 2.1 kcal/mol
Reaction energy: -41.4 ± 2.1 kcal/mol

Reactant: C=CC1=C=NC=C=C1F
Product: C=CC1(F)C#C[CH-][N+]#C1
Barrier: 90.9 ± 2.2 kcal/mol
Reaction energy: 61.1 ± 2.1 kcal/mol

Reactant: C=CC1=C=NC=C=C1F
Product: FC1=C2C=NC3=C1C3C2
Barrier: 92.8 ± 2.2 kcal/mol
Reaction energy: 65.6 ± 2.1 kcal/mol

* * *

Reactant: CCC#CC(CC)CNC
Product: C=NC.CCC=C=CCC
Barrier: 51.2 ± 0.7 kcal/mol
Reaction energy: 21.1 ± 0.7 kcal/mol

Reactant: CCC#CC(CC)CNC
Product: C=C.CCC=C=CCNC
Barrier: 62.7 ± 0.7 kcal/mol
Reaction energy: 29.2 ± 0.7 kcal/mol

Reactant: CCC#CC(CC)CNC
Product: CCC(C=C1CC1)CNC
Barrier: 110.5 ± 0.7 kcal/mol
Reaction energy: 7.9 ± 0.7 kcal/mol

* * *

Reactant: CO/C=C(\C)OC(C)=O
Product: COC(C(C)=O)C(C)=O
Barrier: 52.0 ± 0.4 kcal/mol
Reaction energy: -3.0 ± 0.4 kcal/mol

Reactant: CO/C=C(\C)OC(C)=O
Product: C=C=COC.CC(=O)O
Barrier: 62.4 ± 0.4 kcal/mol
Reaction energy: 27.0 ± 0.4 kcal/mol

Reactant: CO/C=C(\C)OC(C)=O
Product: C=C=O.COCC(C)=O
Barrier: 65.0 ± 0.4 kcal/mol
Reaction energy: 25.2 ± 0.4 kcal/mol

Reactant: CO/C=C(\C)OC(C)=O
Product: C=C=O.CO/C=C(\C)O
Barrier: 73.3 ± 0.4 kcal/mol
Reaction energy: 36.6 ± 0.4 kcal/mol

* * *

Reactant: BC(C)=C=C=CC=S
Product: CC1=[BH-]C1=C=CC=[SH+]
Barrier: 28.4 ± 0.6 kcal/mol
Reaction energy: 11.5 ± 0.6 kcal/mol

Reactant: BC(C)=C=C=CC=S
Product: B.C=C=C=C=CC=S
Barrier: 43.1 ± 0.6 kcal/mol
Reaction energy: 49.6 ± 0.6 kcal/mol

* * *

Reactant: C[C@H]1[C@@H](F)CC[C@@]1(C)O
Product: C[C@H]1C=CC[C@@]1(C)O.F
Barrier: 53.1 ± 0.6 kcal/mol
Reaction energy: 15.8 ± 0.6 kcal/mol

Reactant: C[C@H]1[C@@H](F)CC[C@@]1(C)O
Product: C=C1CC[C@H](F)[C@@H]1C.O
Barrier: 69.4 ± 0.6 kcal/mol
Reaction energy: 16.3 ± 0.6 kcal/mol

Reactant: C[C@H]1[C@@H](F)CC[C@@]1(C)O
Product: CCC(F)CCC(C)=O
Barrier: 84.4 ± 0.7 kcal/mol
Reaction energy: 2.8 ± 0.6 kcal/mol

Reactant: C[C@H]1[C@@H](F)CC[C@@]1(C)O
Product: CC[C@H](F)[C@H](C)C(C)=O
Barrier: 85.0 ± 0.7 kcal/mol
Reaction energy: 3.6 ± 0.6 kcal/mol

Reactant: C[C@H]1[C@@H](F)CC[C@@]1(C)O
Product: C.C[C@@H]1C(=O)CC[C@@H]1F
Barrier: 92.7 ± 0.6 kcal/mol
Reaction energy: 7.7 ± 0.6 kcal/mol

Reactant: C[C@H]1[C@@H](F)CC[C@@]1(C)O
Product: CCC(F)/C(C)=C(/C)O
Barrier: 108.7 ± 0.6 kcal/mol
Reaction energy: 13.6 ± 0.6 kcal/mol

Reactant: C[C@H]1[C@@H](F)CC[C@@]1(C)O
Product: CC1=C(C)C(F)CC1.O
Barrier: 113.3 ± 0.7 kcal/mol
Reaction energy: 10.8 ± 0.6 kcal/mol

* * *

Reactant: CP(C)OC1CN=C(N)CO1
Product: CP(C)OC1CNC(=N)CO1
Barrier: 47.3 ± 0.8 kcal/mol
Reaction energy: 2.5 ± 0.8 kcal/mol

Reactant: CP(C)OC1CN=C(N)CO1
Product: C=NC(=C)N.CP(C)OC=O
Barrier: 59.7 ± 0.8 kcal/mol
Reaction energy: 21.5 ± 0.8 kcal/mol

Reactant: CP(C)OC1CN=C(N)CO1
Product: CP(C)O.NC1=NC=COC1
Barrier: 61.4 ± 0.8 kcal/mol
Reaction energy: 16.5 ± 0.8 kcal/mol

Reactant: CP(C)OC1CN=C(N)CO1
Product: CP(C)O/C=C/N=C(/N)CO
Barrier: 72.2 ± 0.8 kcal/mol
Reaction energy: 16.4 ± 0.8 kcal/mol

Reactant: CP(C)OC1CN=C(N)CO1
Product: COC(CN=C=N)OP(C)C
Barrier: 101.1 ± 0.8 kcal/mol
Reaction energy: 19.4 ± 0.8 kcal/mol